Computed reactions, easiest found (electronic energies, gas phase; products apart)

# CC#CC(C)(C#N)NS
* CC=C=C(C)C#N.N=S, barrier 40.9 ± 0.6 kcal/mol   ΔE = 29.0 ± 2.1 kcal/mol
* CC#CC(C)=C=N.N=S, barrier 52.6 ± 0.6 kcal/mol   ΔE = 52.8 ± 2.1 kcal/mol
* CC1=CC(C)(C#N)NS1, barrier 55.8 ± 0.6 kcal/mol   ΔE = -34.4 ± 0.6 kcal/mol
* C/C=C1/SNC1(C)C#N, barrier 72.0 ± 0.7 kcal/mol   ΔE = -14.2 ± 0.6 kcal/mol